Calculated reactions, lowest barriers found (gas phase, electronic energies; products apart, ions in contact; machine-learned potential)

From C/C(=C\N)NN=C=N
→ CC(=N)C(N)NC#N: reaction energy -40.5 ± 0.6 kcal/mol, barrier 12.4 ± 0.6 kcal/mol  ([3,3] sigmatropic shift)
→ CC(=N)C(N)N=C=N: reaction energy -33.8 ± 0.6 kcal/mol, barrier 25.7 ± 2.1 kcal/mol  ([1,3] shift of a group)
→ CC1(CN)NN1C#N: reaction energy -0.9 ± 0.6 kcal/mol, barrier 44.2 ± 0.6 kcal/mol
→ C/C(CN)=N\N=C=N: reaction energy -10.2 ± 0.6 kcal/mol, barrier 53.3 ± 0.6 kcal/mol  ([1,3] hydrogen shift)
→ CC(=C\N)/N=N/C=N: reaction energy -12.1 ± 0.6 kcal/mol, barrier 56.4 ± 0.6 kcal/mol  ([1,3] hydrogen shift)


From COCCC([O-])(F)F
→ COC/C=C(/[O-])F.F: reaction energy 5.4 ± 0.6 kcal/mol, barrier 14.1 ± 0.6 kcal/mol  (loss of hydrogen fluoride)
→ COC/C=C(\[O-])F.F: reaction energy 4.1 ± 0.6 kcal/mol, barrier 19.3 ± 0.6 kcal/mol  (loss of hydrogen fluoride)
→ COC[CH-]C(O)(F)F: reaction energy 42.5 ± 0.6 kcal/mol, barrier 56.6 ± 0.6 kcal/mol  ([1,3] hydrogen shift)
→ COCC([O-])(F)CF: reaction energy 23.5 ± 0.6 kcal/mol, barrier 67.6 ± 0.6 kcal/mol


From CC(C)=C(C)CCC1=[O+][BH2-]1
→ CC(C)=C(C)CC[BH2-]C#[O+]: reaction energy -17.5 ± 0.7 kcal/mol, barrier 8.8 ± 0.7 kcal/mol
→ BO[C@@H]1C[C@H]1C(C)=C(C)C: reaction energy -16.4 ± 0.7 kcal/mol, barrier 48.7 ± 0.7 kcal/mol
→ B/C(O)=C\CC(C)=C(C)C: reaction energy 2.1 ± 0.7 kcal/mol, barrier 64.5 ± 0.7 kcal/mol


From O=C(F)C1(Br)CCO1
→ Br.O=C(F)C1=CCO1: reaction energy 24.1 ± 0.6 kcal/mol, barrier 47.2 ± 0.6 kcal/mol  (loss of hydrogen bromide)
→ C=C(Br)C(=O)F.C=O: reaction energy 12.5 ± 0.6 kcal/mol, barrier 58.3 ± 2.1 kcal/mol  (retro-[2+2] cycloaddition)
→ C=C.O=C(F)C(=O)Br: reaction energy 9.4 ± 0.6 kcal/mol, barrier 60.2 ± 0.7 kcal/mol  (retro-[2+2] cycloaddition)
→ O=C(F)C(=O)CCBr: reaction energy -18.6 ± 0.6 kcal/mol, barrier 61.1 ± 0.7 kcal/mol
→ O=CC[C@@]1(Br)O[C@@H]1F: reaction energy 16.9 ± 0.6 kcal/mol, barrier 77.7 ± 0.6 kcal/mol
→ O=C(F)[C@@H]1OC[C@@H]1Br: reaction energy 2.7 ± 0.6 kcal/mol, barrier 78.9 ± 0.6 kcal/mol
→ FC1(Br)CCO1.[C-]#[O+]: reaction energy 8.1 ± 0.6 kcal/mol, barrier 85.4 ± 0.6 kcal/mol  (loss of carbon monoxide)
→ O=C(F)C1=CC[OH+]1.[Br-]: reaction energy 69.4 ± 0.6 kcal/mol, barrier 91.3 ± 0.6 kcal/mol  (loss of bromide)